Loss of hydrogen, calculated barrier (gas phase, no zero-point energy; closed-shell steps only; from a machine-learned potential, ±1.8 kJ/mol)

barrier in kJ/mol
C/C=N\C=O | C=CN=C=O.[H][H] | 236
NCC(F)[SiH3] | FC1CN[SiH2]1.[H][H] | 264
N#C[SiH](CO)CCl | N#C[Si]1(CCl)CO1.[H][H] | 266
CCC(C)(C)BO | CC1(C)CCB1O.[H][H] | 270
CCC(O)N[SiH3] | OC1CC[SiH2]N1.[H][H] | 310
CCC(O)N[SiH3] | CCC(=O)N[SiH3].[H][H] | 329
FC1=C(S)C=CC1 | FC1=CC=CC1=S.[H][H] | 336
[SiH3]N1CC1 | C1C2[SiH2]N12.[H][H] | 373
[BH3-][N+](C)(C)CN | C[N+]1(CN)[BH2-]C1.[H][H] | 384
OCCN1CC1 | O=CCN1CC1.[H][H] | 393